Computed reactions, easiest found (gas phase, electronic energies; products apart; closed-shell steps only; from a machine-learned potential)

reactant: CC1NCON1C
product: C=[NH+]C(C)N(C)[O-]
barrier: 45.8 ± 2.1 kcal/mol
reaction energy: 42.6 ± 2.1 kcal/mol

reactant: CC1NCON1C
product: C=NC(C)NCO
barrier: 57.4 ± 0.5 kcal/mol
reaction energy: -27.0 ± 0.5 kcal/mol

reactant: CC1NCON1C
product: C=NC(C)NC=O.[H][H]
barrier: 57.5 ± 0.5 kcal/mol
reaction energy: -16.2 ± 0.5 kcal/mol

reactant: CC1NCON1C
product: C=NC(C)N(C)O
barrier: 67.9 ± 0.5 kcal/mol
reaction energy: 8.4 ± 0.5 kcal/mol

reactant: CC1NCON1C
product: C=O.CN(C)C=N
barrier: 71.6 ± 0.5 kcal/mol
reaction energy: -11.6 ± 0.5 kcal/mol